Calculated barriers (gas phase, electronic energies; closed-shell steps only)

C=C(C)C(C)[CH:1]([NH2:2])[NH2:3] → C=C(C)C(C)[CH:1]=[NH:2].[NH3:3] (loss of ammonia): broken C1–N3, N2–H4; formed N3–H4; activation energy 56 ± 1 kcal/mol

C=C(C)[CH:1]([CH3:2])[CH:3](N)[NH2:4] → C=C(C)[CH:1]=[CH2:2].N[CH-:3][NH3+:4] (fragmentation): broken C1–C3, C2–H5; formed N4–H5; activation energy 87 ± 1 kcal/mol

C(/N=C1\[CH2:2][NH:3]1)=[CH2:1] → C1=NC(=[NH:3])[CH2:2][CH2:1]1 ([1,5] shift of a group): broken C2–N3; formed C1–C2; activation energy 34 ± 1 kcal/mol

C=C/N=[C:1]1\[CH2:2][NH:3]1 → C=CN=[C:1]=[N:3][CH3:2] (rearrangement): broken C1–C2, N3–H4; formed C2–H4; activation energy 50 ± 1 kcal/mol

CC1[CH2:1][N:2]1[CH2:3][O:4][NH2:5] → CC([CH2:1][NH2+:5][O-:4])[N:2]=[CH2:3] (rearrangement): broken C1–N2, C3–O4; formed C1–N5; activation energy 56 ± 1 kcal/mol

C[CH:1]1C[N:2]1[CH2:3][O:4]N → C[CH:1](C[N:2]=[CH2:3])[O:4]N (rearrangement): broken C1–N2, C3–O4; formed C1–O4; activation energy 59 ± 1 kcal/mol

C[CH:1]1[CH2:2][N:3]1CON → C[CH2:1]/[CH:2]=[N:3]/CON (rearrangement): broken C1–N3, C2–H4; formed C1–H4; activation energy 62 ± 2 kcal/mol

CC1[CH2:1][N:2]1[CH2:3]ON → CC([CH3:1])/[N:2]=[CH:3]/ON (rearrangement): broken C1–N2, C3–H4; formed C1–H4; activation energy 67 ± 2 kcal/mol

NOC[N:3]1C[CH:2]1[CH3:1] → NOC[NH:3]C[CH:2]=[CH2:1] (rearrangement): broken C1–H4, C2–N3; formed N3–H4; activation energy 70 ± 1 kcal/mol

C1=NS[CH2:1][NH:2]1 → C(N=S=[CH2:1])=[NH:2] (ring opening): broken C1–N2; activation energy 45 ± 1 kcal/mol

C1=N[S:1]C[NH:2]1 → C1=N[SH+:1]C[N-:2]1 (hydrogen shift): broken N2–H3; formed S1–H3; activation energy 55 ± 1 kcal/mol

C1=N[S:1][CH2:2]N1 → C(=N/[S-:1])/[NH+]=[CH2:2] (ring opening): broken S1–C2; activation energy 55 ± 1 kcal/mol

C1=N[S:1][CH2:2][NH:3]1 → C(/N=[S:1])=[N:3]/[CH3:2] (rearrangement): broken S1–C2, N3–H4; formed C2–H4; activation energy 92 ± 1 kcal/mol